Easiest reactions found, calculated (electronic energies, gas phase; products apart; closed-shell steps only; from a machine-learned potential)

reactant: CC(NN)SC(=O)O
product: C/C=N/N.OC(O)=S
barrier: 17.2 ± 0.6 kcal/mol
reaction energy: +20.1 ± 0.6 kcal/mol

reactant: CC(NN)SC(=O)O
product: CC(S)NN.O=C=O
barrier: 46.8 ± 0.6 kcal/mol
reaction energy: -1.8 ± 0.6 kcal/mol

reactant: CC(NN)SC(=O)O
product: CC1NNC(=O)S1.O
barrier: 48.6 ± 0.6 kcal/mol
reaction energy: +3.2 ± 0.6 kcal/mol

reactant: CC(NN)SC(=O)O
product: CC1NNC(O)(O)S1
barrier: 52.9 ± 0.6 kcal/mol
reaction energy: +8.9 ± 0.6 kcal/mol


reactant: CC(O)COCF
product: C=CCOCF.O
barrier: 72.9 ± 0.5 kcal/mol
reaction energy: +17.6 ± 0.5 kcal/mol

reactant: CC(O)COCF
product: C=O.CC(O)CF
barrier: 73.8 ± 0.5 kcal/mol
reaction energy: +17.6 ± 0.5 kcal/mol

reactant: CC(O)COCF
product: C/C=C/OCF.O
barrier: 75.0 ± 0.5 kcal/mol
reaction energy: +14.7 ± 0.5 kcal/mol

reactant: CC(O)COCF
product: CCC=O.OCF
barrier: 79.1 ± 0.5 kcal/mol
reaction energy: +10.2 ± 0.5 kcal/mol

reactant: CC(O)COCF
product: CC=O.COCF
barrier: 89.2 ± 0.5 kcal/mol
reaction energy: +17.4 ± 0.5 kcal/mol

reactant: CC(O)COCF
product: CC(=O)COCF.[H][H]
barrier: 90.5 ± 0.5 kcal/mol
reaction energy: +24.8 ± 0.5 kcal/mol

reactant: CC(O)COCF
product: C.O=CCOCF
barrier: 96.6 ± 2.1 kcal/mol
reaction energy: +16.3 ± 0.5 kcal/mol